Loss of hydrogen: 6 computed examples (gas phase, no zero-point energy; products apart; closed-shell steps only; ±0.6 kcal/mol)

barrier, reaction energy in kcal/mol
CC(CO)(CSS)[SiH2]O | C[C@]1(CO)CSS[Si@H]1O.[H][H] | 48.0 | -7.7
CC[C@H](O)[C@@H](N=N)NC | CCC(O)/C(N=[N-])=[NH+]\C.[H][H] | 54.2 | 35.0
COB(O)C(Cl)CO | COB(O)C(Cl)C=O.[H][H] | 95.3 | 27.6
SC=C=CCl | S=CC#CCl.[H][H] | 70.5 | 40.2
CCC(N)(O)[SiH2]NC | CC[C@]1(N)O[Si@@H]1NC.[H][H] | 55.2 | 13.4
C/C=C/C(O)=C=N | C/C=C/C(=O)C#N.[H][H] | 59.1 | -3.2